[R]c1ccc[nH]1 with dimethylborane (addition): calculated barriers for 5 substituents R (gas phase, electronic energies; relative to separate molecules; lowest routes found; machine-learned potential, ±3 kJ/mol)

R = bromo: Brc1ccc[nH]1.CBC → CB(C)C1C=C(Br)NC1

barrier, reaction energy (kJ/mol)
isopropyl: 61, -39
chloromethyl: 64, -40
bromo: 66, -42
mercapto: 68, -35
propargyl: 68, -40